Calculated reaction energies (gas phase, electronic energies; relative to the pair in contact; products in contact; machine-learned potential)

N#CCc1ccc(C(F)(F)F)cc1.[C-]#N
1. C#N.N#C[CH-]c1ccc(C(F)(F)F)cc1; ΔE 1 ± 4 kJ/mol
2. N#CCC1(C#N)C=C[C-](C(F)(F)F)C=C1; ΔE 59 ± 4 kJ/mol
3. N#CCC1=CC(C#N)C(C(F)(F)F)=C[CH-]1; ΔE 71 ± 4 kJ/mol
4. N#CC[C-]1C=CC(C#N)(C(F)(F)F)C=C1; ΔE 102 ± 4 kJ/mol


C=[NH2+].N#CCCN
1. C=N.N#CCC[NH3+]; ΔE 15 ± 2 kJ/mol
2. NCCC#[N+]CN; ΔE 49 ± 2 kJ/mol
3. NCC=C=NC[NH3+]; ΔE 87 ± 2 kJ/mol


C=[N+]([O-])[O-].CC#CCN=[N+]=[N-]
1. CC#C/C=N\N=[N-].C[N+](=O)[O-]; ΔE 65 ± 3 kJ/mol
2. C=[N+]([O-])OCN=[N+]=[N-].[C-]#CC; ΔE 168 ± 3 kJ/mol


C[S-].N#CCCl
1. CSCC#N.[Cl-]; ΔE -152 ± 2 kJ/mol
2. C=C=NSC.[Cl-]; ΔE 26 ± 2 kJ/mol
3. CSCCl.[C-]#N; ΔE 17 ± 2 kJ/mol
4. CSC#N.[CH2-]Cl; ΔE 171 ± 2 kJ/mol